Loss of hydrogen: 10 computed examples (gas phase, no zero-point energy; closed-shell steps only; ±0.5 kcal/mol)

(barrier; kcal/mol)
- C[BH2-][SH+]CC(F)(F)F → CBSCC(F)(F)F.[H][H]: 19.0
- CC(O)(Br)SBS → CC1(Br)OB(S)S1.[H][H]: 46.9
- CN(C)C([SiH3])S → C[N+](C)=C[SiH2][S-].[H][H]: 59.0
- OC1BNCCC1 → C1CNB2OC2C1.[H][H]: 59.1
- CC(=C=N)C(C)C → CC(C)=C(C)C#N.[H][H]: 64.9
- SC1CCN=C1Br → SC1=C(Br)N=CC1.[H][H]: 65.5
- NC[SiH2]O → O[SiH]1CN1.[H][H]: 71.6
- COC([SiH3])(Cl)OC → COC1(Cl)OC[SiH2]1.[H][H]: 86.0
- OCOCO[SiH3] → O=COCO[SiH3].[H][H]: 87.5
- CN(S)CCO → CN(S)CC=O.[H][H]: 95.9